Computed activation energies (gas phase, electronic energies; closed-shell steps only)

Start: C#CC(=S)OC(=C)C

| product | barrier (kcal/mol) | kind |
|---|---|---|
| CC(=O)CC=C=C=S | 35.1 ± 0.6 | [3,3] sigmatropic shift |
| C#CC(=S)CC(C)=O | 48.8 ± 0.6 | [1,3] shift of a group |
| C#CC(=O)S.C=C=C | 54.7 ± 0.6 |  |
| C=C1CC(=C)C(=S)O1 | 62.5 ± 2.1 |  |

---

Start: C[C@]1(Br)[C@@H]2PCN1[C@H]2F

| product | barrier (kcal/mol) | kind |
|---|---|---|
| CC1=CPCN1C(F)Br | 53.1 ± 2.9 |  |

---

Start: C#CC1(C#CN)C[SiH2]1

| product | barrier (kcal/mol) | kind |
|---|---|---|
| C#C[C@]12C[Si@H]1/C2=C/N | 45.7 ± 0.6 |  |
| C=C1C(=C=N)C12C[SiH2]2 | 48.3 ± 0.6 |  |
| C=C1[Si@H]2C[C@@]12C#CN | 49.6 ± 0.6 |  |
| C#CC(=C=C=N)[SiH2]C | 50.2 ± 2.1 |  |
| C#CC1(C=C=N)C[SiH2]1 | 73.7 ± 0.6 |  |

---

Start: C=C=C(CN)CC1(N)CCC1

| product | barrier (kcal/mol) | kind |
|---|---|---|
| C=N.CC#CCC1(N)CCC1 | 51.4 ± 0.8 |  |
| C=C.C=C=C(CN)CC(=C)N | 61.4 ± 2.1 | retro-[2+2] cycloaddition |
| C=C=C(CN)CC1=CCC1.N | 76.6 ± 0.8 | loss of ammonia |
| C=C=C(CN)CC(=N)CCC | 84.8 ± 0.8 |  |

---

Start: N/C=C\C(=O)CF

| product | barrier (kcal/mol) | kind |
|---|---|---|
| N=C/C=C(\O)CF | 9.6 ± 0.5 | [1,5] hydrogen shift |
| CF.N=CC=C=O | 74.4 ± 0.5 | loss of fluoromethane |

---

Start: CC(C)C(C)CCF

| product | barrier (kcal/mol) | kind |
|---|---|---|
| C=CC(C)C(C)C.F | 62.5 ± 0.6 | loss of hydrogen fluoride |
| CC(C)C1CCC1.F | 92.9 ± 0.6 | loss of hydrogen fluoride |

---

Start: COCOC(=[NH2+])CC(=O)SC

| product | barrier (kcal/mol) | kind |
|---|---|---|
| COC1OC(=[NH2+])CC1=O.CS | 82.0 ± 0.8 | loss of methanethiol |

---

Start: C=C(OC)C(N)SN[SiH](C)C

| product | barrier (kcal/mol) | kind |
|---|---|---|
| C=C(OC)C(N)S[Si](C)(C)N | 74.8 ± 0.8 |  |
| C#CC(N)SN[SiH](C)C.CO | 80.1 ± 0.8 | loss of methanol |
| C.C=C(OC)C(N)S/N=[SiH]\C | 84.2 ± 0.8 | loss of methane |